Calculated reactions, lowest barriers found (gas phase, electronic energies; relative to separate molecules)

{"reactant": "O=C(Br)SC1=NOC1", "reactions_ev": [{"product": "C=C(N=O)SC(=O)Br", "reaction_energy": 0.03, "barrier": 1.53, "error": 0.02, "type": "ring opening"}, {"product": "OC1(Br)SC2=CON21", "reaction_energy": 2.2, "barrier": 3.27, "error": 0.02}]}

{"reactant": "COC(=O)CC(C)(C)C.O=[O+][O-]", "reactions_ev": [{"product": "COC(=O)C(OOO)C(C)(C)C", "reaction_energy": -1.93, "barrier": 1.11, "error": 0.09, "type": "addition"}, {"product": "CC(C)(C)CC(=O)OCOOO", "reaction_energy": -2.07, "barrier": 1.11, "error": 0.09, "type": "addition"}]}

{"reactant": "C=COC.CC(=O)OCB(O)O", "reactions_ev": [{"product": "COC(C)OB(O)COC(C)=O", "reaction_energy": -0.8, "barrier": 1.86, "error": 0.04, "type": "addition"}, {"product": "C=C(OCB(O)O)OC(C)OC", "reaction_energy": 0.4, "barrier": 1.99, "error": 0.04, "type": "addition"}]}